Calculated reactions, lowest barriers found (gas phase, electronic energies; products apart; machine-learned potential, ±0.3 kcal/mol)

Reactions of CCOC1(C)OC1=O

| product | barrier (kcal/mol) | reaction energy (kcal/mol) |
|---|---|---|
| CCOC(C)=O.[C-]#[O+] | 22.8 | -28.2 |
| C=C(OCC)C(=O)O | 27.9 | -18.9 |
| CCOC(=O)C(C)=O | 37.5 | -26.4 |